Substituent effects on [R]c1ccccn1 with formonitrile oxide ([3+2] cycloaddition), calculated (gas phase, electronic energies; relative to separate molecules; lowest routes found; ±0.9 kcal/mol)

R = trifluoromethoxy: C#[N+][O-].FC(F)(F)Oc1ccccn1 → FC(F)(F)OC1=CC=CC2ON=CN12

| R | barrier (kcal/mol) | reaction energy (kcal/mol) |
|---|---|---|
| ethynyl | 15.6 | -14.5 |
| cyano | 17.0 | -13.0 |
| methoxymethyl | 17.1 | -13.9 |
| methylsulfonyl | 17.3 | -13.0 |
| bromo | 17.4 | -11.3 |
| carboxy | 19.7 | -11.4 |
| trifluoromethoxy | 20.2 | -8.0 |